Lowest calculated barriers found (gas phase, electronic energies; relative to separate molecules; machine-learned potential, ±0.8 kcal/mol)

Reactant: CC([SiH3])CF.N=C1OC1=C=O
Product: CC(CF)[SiH2]OC(=C=N)C=O
Reaction energy: -84.6 kcal/mol
Barrier: 15.3 kcal/mol

Reactant: CC([SiH3])CF.N=C1OC1=C=O
Product: N=C1O[C@@]1(C=O)C[C@@H]([SiH3])CF
Reaction energy: -49.9 kcal/mol
Barrier: 44.3 kcal/mol